Calculated relative energies of isomers, kcal/mol (electronic energies, gas phase; best shapes found; from a machine-learned potential, ±0.6 kcal/mol)

| isomer | energy |
|---|---|
| C=C1CN[Si@@H](Cl)[C@H]1[SiH3] | 0.0 |
| C=C1CN[Si@H]1[C@H]([SiH3])Cl | 55.6 |
| C[C@]12CN1[Si@H]2[C@H]([SiH3])Cl | 84.8 |

| isomer | energy |
|---|---|
| CC1NCOC1(F)F | 0.0 |
| C=CC(F)(F)OCN | 14.8 |
| C[C@H](F)[C@]1(F)NCO1 | 24.6 |
| CC(NCO)=C(F)F | 28.0 |

| isomer | energy |
|---|---|
| FCC1([SiH3])CO/C1=C/Cl | 0.0 |
| OCC([SiH3])=C=C(Cl)CF | 4.3 |
| OCC([SiH3])(C#CCl)CF | 12.5 |
| FCC(=C=CCl)C[OH+][SiH2-] | 42.7 |

| isomer | energy |
|---|---|
| CC[C@]1(O)CS[C@](S)(Cl)C1=O | 0.0 |
| CCC(O)(CS)C(=O)C(=S)Cl | 15.7 |
| CC[C@]1(O)CS[C@@]1(O)C(=S)Cl | 19.3 |
| CC[C@]1(CS)O[C@@](S)(Cl)C1=O | 21.5 |